[R]C=CC(C)=O with ammonia (addition): calculated barriers against R (gas phase, no zero-point energy; relative to separate molecules; closed-shell steps only; lowest routes found; ±0.7 kcal/mol)

R = hydroxymethyl: CC(=O)/C=C/CO.N → CC(=O)C(N)CCO

barrier, reaction energy (kcal/mol)
R = trifluoromethyl, 38.6, -17.7
R = formyl, 38.7, -13.7
R = hydroxymethyl, 48.9, -17.3
R = 2-thienyl, 50.7, -10.2
R = propargyl, 54.4, -14.2
R = 4-fluorophenyl, 58.7, -11.0